Isomers, calculated energies in kcal/mol (gas phase, electronic energies; best shapes found; ±0.6 kcal/mol)

| isomer | energy |
|---|---|
| CNCC(N)C(=O)O | 0.0 |
| NCCNCC(=O)O | 0.5 |
| NC1CNCC1(O)O | 6.2 |
| C=NCC(O)(O)CN | 17.2 |

---

| isomer | energy |
|---|---|
| C=C=N[C@H](C)[C@H](C)CC | 0.0 |
| C[C@H]1[C@@H](C)N[C]C[C@H]1C | 9.2 |
| C#CN[C@H](C)[C@H](C)CC | 16.0 |

---

| isomer | energy |
|---|---|
| CCSSC(=N)CC | 0.0 |
| CCC(=N)CCSS | 5.9 |
| C/C=C(/N)SSCC | 8.0 |
| CCSNC(=S)CC | 9.1 |

---

| isomer | energy |
|---|---|
| C[C@@H](SF)[C@H](F)C=O | 0.0 |
| C=C[C@H](F)[C@@H](O)SF | 10.0 |
| C[C@H]1O[C@@H](SF)[C@H]1F | 15.4 |
| CC1O[S+](F)[CH-]C1F | 15.8 |